Easiest reactions found, calculated (electronic energies, gas phase; products apart; closed-shell steps only)

reaction, barrier, reaction energy (kcal/mol)
COCC(F)COC>>CO/C=C\COC.F,65.2 ± 0.6,12.0 ± 0.6
COCC(F)COC>>CO/C=C/COC.F,66.8 ± 0.6,9.5 ± 0.6
COCC(F)COC>>C=C(F)COC.CO,77.1 ± 0.6,15.7 ± 0.6
COCC(F)COC>>C.COCC(F)C=O,88.3 ± 2.1,2.3 ± 0.6
COCC(F)COC>>COCC1COC1.F,92.8 ± 0.6,13.8 ± 0.6
COCC(F)COC>>C[O+](C)CC(F)C[O-],98.3 ± 0.6,71.1 ± 0.6
COCC(F)COC>>COCCC(F)OC,110.4 ± 0.6,-9.3 ± 0.6